Computed reactions, easiest found (gas phase, electronic energies; reactants and products apart; from a machine-learned potential)

product, barrier, reaction energy (kcal/mol)

# COC(=O)/C=C/CF.O=CO
COC(=O)CC(CF)OC=O	33.2 ± 0.8	-14.5 ± 0.8
COC(=O)C(/C=C/F)C(O)O	42.1 ± 0.8	-2.1 ± 0.8
COC(=O)C(CCF)OC=O	42.7 ± 0.8	-13.6 ± 0.8
COC(=O)C(/C=C\F)C(O)O	42.7 ± 0.8	-0.9 ± 0.8
COC(=C=CCF)OC(O)O	58.8 ± 0.8	45.1 ± 0.8
COC(=O)C(/C=C/F)OCO	59.8 ± 0.8	14.3 ± 0.8
COC(=O)[C@@H](O)[C@H](C=O)CF	62.4 ± 0.8	-2.7 ± 0.8
CO/C(O)=C\C(CF)C(=O)O	82.7 ± 0.8	0.8 ± 0.8

# COC(=O)/C=C\C(=O)O.S
COC(=O)C(S)C=C(O)O	28.9 ± 0.8	-0.5 ± 0.7

# CCN(CN)C(O)(O)O
CCNCN.O=C(O)O	38.3 ± 0.6	-0.8 ± 0.6
CCN(CN)C(=O)O.O	40.1 ± 0.6	-10.3 ± 0.6
C=N.CCN=C(O)O.O	70.9 ± 0.6	29.8 ± 0.6
C=C.NCNC(O)(O)O	73.0 ± 0.6	22.6 ± 0.6
C/C=N/C(O)(O)O.CN	73.9 ± 0.6	18.5 ± 0.6
CCO.NCN=C(O)O	97.3 ± 0.6	15.8 ± 0.6

# C[C@@](O)(Cl)[C@]1(O)N[C@H]1N=O
CC(O)(Cl)C(=O)N/C=N\O	12.9 ± 0.7	-43.5 ± 0.7
CC(=O)[C@]1(O)N[C@H]1N=O.Cl	33.6 ± 0.7	7.8 ± 0.7
C=C(O)[C@]1(O)N[C@H]1N=O.Cl	41.7 ± 0.7	20.3 ± 0.7
C[C@@](O)(Cl)C(=O)[C@@H](N)N=O	46.3 ± 0.7	-18.6 ± 0.7
C[C@@](O)(Cl)[C@]1(O)N/C1=N/O	62.9 ± 0.8	-1.5 ± 0.7

# COC(=O)/C=C\SC.[SiH4]
CO/C(=C/CSC)O[SiH3]	37.9 ± 0.7	-23.7 ± 0.6
CO/C(O)=C/C([SiH3])SC	54.1 ± 0.6	-3.2 ± 0.6

# C#CC/C=C/C(=O)OC.C=CO
C#CCCC(CC=O)C(=O)OC	29.2 ± 0.5	-29.9 ± 0.5
C#CC[C@@H]1C=C(OC)O[C@@H](O)C1	29.6 ± 0.5	-15.3 ± 0.5
COC(=O)[C@@H]1[C@H](O)CC=C2C[C@H]21	41.3 ± 2.1	-26.3 ± 0.5

# C=C[C@@H](O)O[C@H](C)S
C=CC=O.CC=O.S	38.4 ± 0.6	20.8 ± 0.6
C=CC(O)O.CC=S	40.5 ± 0.6	15.3 ± 0.6
C=CC=O.CC(O)S	45.7 ± 0.6	9.0 ± 0.6
C/C=C\O.CC(=O)S	46.8 ± 0.6	-2.0 ± 0.6
C[C@@H]1S[C@@H](C)O[C@@H]1O	57.8 ± 0.6	-21.9 ± 0.6
C.C=CC(O)OC=S	88.5 ± 2.1	8.2 ± 0.6

# C=C(N)CC(C)(N)CC
C=C(C)N.CCC(C)=N	47.9 ± 0.6	16.7 ± 0.6
C=C(N)/C=C(/C)CC.N	70.0 ± 0.7	16.8 ± 0.6
CC[C@@]1(C)C[C@H](N)CN1	107.5 ± 0.6	-3.1 ± 0.6
C[C@@H]1C[C@H](N)C[C@]1(C)N	118.3 ± 0.8	-7.5 ± 0.6

# C=C(S)C1ONS1
C=C(S)C=O.N=S	25.9 ± 2.1	-20.7 ± 2.1
SC1=CSNOC1	39.1 ± 2.1	-22.9 ± 0.5
C=C(S)/C=[S+]/N[O-]	41.2 ± 2.1	7.4 ± 2.1
C=C(S)C=S.N=O	47.1 ± 2.1	5.2 ± 2.1

# COC(=O)/C=C\CF.c1ccncc1
COC(=O)[C@@H]1[C@H]2C=C[C@H](N=C2)[C@@H]1CF	27.9 ± 1.0	-4.3 ± 1.0

# CCO.COC(=O)/C=C/O
CCOC(O)CC(=O)OC	46.0 ± 0.4	-20.7 ± 0.4
CCOC(CO)C(=O)OC	67.7 ± 0.4	-9.1 ± 0.4

# CS[C@@H](CO)[C@H](F)/C(N)=C\S
CSC(/C=C(\N)C=S)CO.F	35.4 ± 0.8	1.0 ± 0.8
C=O.CSCC(F)/C(N)=C\S	98.2 ± 0.8	18.1 ± 0.8